Computed reactions, easiest found (gas phase, electronic energies; reactants and products apart; closed-shell steps only)

CC(C)(C)C(Br)=C=CO

| product | barrier (kJ/mol) | reaction energy (kJ/mol) | kind |
|---|---|---|---|
| Br.CC(C)(C)C#CC=O | 108 ± 3 | 48 ± 3 | loss of hydrogen bromide |
| CC(C)(C)/C(Br)=C/C=O | 187 ± 3 | -94 ± 3 | [1,3] hydrogen shift |
| C=C(C)C.OCC#CBr | 295 ± 3 | 154 ± 3 |  |
| CC(C)(C)C(Br)=C=C=O.[H][H] | 390 ± 3 | 100 ± 3 | loss of hydrogen |
| CC(C)C.O=CC#CBr | 409 ± 3 | 118 ± 3 |  |

C=CC(=S)C#N.OC/N=C/[SiH3]

| product | barrier (kJ/mol) | reaction energy (kJ/mol) | kind |
|---|---|---|---|
| N#CC1=CCN(CO)C([SiH3])S1 | 9 ± 3 | -144 ± 3 | [4+2] cycloaddition |
| N#C/C(S)=C/C[SiH2]/C=N/CO | 53 ± 3 | -133 ± 3 | addition |
| C=C[C@@](S)(C#N)[C@@H]([SiH3])/N=C/O | 77 ± 3 | -137 ± 3 | addition |
| C=C=C(C#N)SC([SiH3])NCO | 113 ± 3 | -27 ± 3 | addition |
| C=CC(S)=C=N[SiH2]/C=N/CO | 136 ± 3 | -101 ± 3 | addition |
| C=CC(=S)/C=N/C([SiH3])/N=C\O | 143 ± 3 | -89 ± 3 | addition |
| C/C=C(\C#N)SOC/N=C/[SiH3] | 222 ± 3 | -34 ± 3 | addition |
| C=CC(=S)C(=N)OC/N=C/[SiH3] | 225 ± 3 | -47 ± 3 | addition |

CCC(ON)C(C)=O

| product | barrier (kJ/mol) | reaction energy (kJ/mol) | kind |
|---|---|---|---|
| CC/C=C(\C)O.N=O | 211 ± 2 | 154 ± 2 |  |
| CCC(=O)C(C)=O.N | 262 ± 2 | -143 ± 2 | loss of ammonia |
| C/C(O)=C\ON.C=C | 266 ± 2 | 173 ± 2 | loss of ethylene |
| C=C(O)C(CC)ON | 288 ± 2 | 45 ± 2 | [1,3] hydrogen shift |

C#C[C@@]1(Br)C[C@@H](CC)O1

| product | barrier (kJ/mol) | reaction energy (kJ/mol) | kind |
|---|---|---|---|
| C#CC(=O)CC(Br)CC | 210 ± 3 | -83 ± 3 |  |
| C#CC(=C)Br.CCC=O | 242 ± 9 | 36 ± 3 | retro-[2+2] cycloaddition |
| CCC1CC(Br)=C=CO1 | 269 ± 3 | 14 ± 3 | [1,3] shift of a group |